Easiest reactions found, calculated (electronic energies, gas phase; products apart; closed-shell steps only; machine-learned potential)

Reactions of C=C1O[C@H](C)CP[C@@H]1Cl

| product | reaction energy (eV) | barrier (eV) | kind |
|---|---|---|---|
| C=CCPC(Cl)C(C)=O | 0.12 ± 0.03 | 2.14 ± 0.03 |  |
| C/C=C/PC(Cl)C(C)=O | -0.05 ± 0.03 | 2.24 ± 0.03 |  |
| C/C=C\PC(Cl)C(C)=O | 0.04 ± 0.03 | 2.43 ± 0.03 |  |
| C[C@@H]1CP[C@H](Cl)C(=O)C1 | -0.87 ± 0.03 | 3.27 ± 0.09 | [1,3] shift of a group |


Reactions of C=C(CO)SCC

| product | reaction energy (eV) | barrier (eV) | kind |
|---|---|---|---|
| C=C.CC(=S)CO | 0.82 ± 0.02 | 1.98 ± 0.02 | loss of ethylene |
| CCSC1(C)CO1 | 0.38 ± 0.02 | 2.68 ± 0.02 |  |
| CCC1(CO)CS1 | -0.30 ± 0.02 | 3.03 ± 0.09 |  |
| C=C(S)COCC | 0.29 ± 0.02 | 3.13 ± 0.02 |  |
| C=C.C=C(S)CO | 1.09 ± 0.02 | 3.14 ± 0.09 | loss of ethylene |
| C#CCO.CCS | 1.70 ± 0.02 | 3.76 ± 0.02 |  |
| C=C=CO.CCS | 1.56 ± 0.02 | 4.06 ± 0.09 |  |
| C=CSCC.C=O | 0.88 ± 0.02 | 4.36 ± 0.02 | loss of formaldehyde |


Reactions of CC/C=C/C(C)CCCl

| product | reaction energy (eV) | barrier (eV) | kind |
|---|---|---|---|
| C/C=C/CCC.C=CCl | 1.18 ± 0.03 | 2.64 ± 0.03 |  |
| C=CC(C)/C=C/CC.Cl | 0.89 ± 0.03 | 2.67 ± 0.03 | loss of hydrogen chloride |
| C/C=C\CCC.C=CCl | 1.22 ± 0.03 | 2.73 ± 0.03 |  |
| CC(CCCl)CC1CC1 | 0.40 ± 0.03 | 3.79 ± 0.09 |  |


Reactions of C/N=C/N(C)CS

| product | reaction energy (eV) | barrier (eV) | kind |
|---|---|---|---|
| CN/C=[N+](/C)C[S-] | 0.49 ± 0.02 | 0.57 ± 0.02 | [1,5] hydrogen shift |
| CN/C=[N+](\C)C[S-] | 0.98 ± 0.02 | 1.53 ± 0.02 | [1,5] hydrogen shift |
| C/N=C/[NH+](C)C[S-] | 1.35 ± 0.02 | 1.67 ± 0.02 | [1,3] hydrogen shift |
| CN/C=N\CSC | -0.04 ± 0.02 | 3.66 ± 0.02 |  |


Reactions of CCC(F)SC(=O)C(=O)C[SiH3]

| product | reaction energy (eV) | barrier (eV) | kind |
|---|---|---|---|
| CC[C@H](F)S[C@@H]1O[SiH2]CC1=O | -1.11 ± 0.03 | 2.20 ± 0.03 |  |
| CC[C@H](F)S[C@H]1O[SiH2]CC1=O | -1.11 ± 0.03 | 2.28 ± 0.03 |  |
| C/C=C/F.O=C(C[SiH3])C(O)=S | 1.10 ± 0.03 | 2.50 ± 0.03 |  |
| CC[C@H](F)SC(=O)[C@]1(O)C[SiH2]1 | 0.93 ± 0.03 | 2.52 ± 0.03 |  |
| C/C=C\F.O=C(C[SiH3])C(O)=S | 1.07 ± 0.03 | 2.54 ± 0.03 |  |
| CCC(F)/[S+]=C(\O)C(=O)C[SiH2-] | 2.39 ± 0.09 | 2.78 ± 0.09 | [1,5] hydrogen shift |
| CCC(F)SC(=O)/C(O)=C/[SiH3] | 0.18 ± 0.03 | 2.95 ± 0.03 | [1,3] hydrogen shift |
| C/C=C/F.O=C(S)C(=O)C[SiH3] | 1.07 ± 0.03 | 3.28 ± 0.03 |  |
| O=C(C[SiH3])[C@]1(O)CC[C@H](F)S1 | -0.34 ± 0.03 | 3.91 ± 0.03 |  |


Reactions of CC(CC#N)CCF

| product | reaction energy (eV) | barrier (eV) | kind |
|---|---|---|---|
| C=CC(C)CC#N.F | 0.57 ± 0.02 | 2.75 ± 0.03 | loss of hydrogen fluoride |
| C=C=N.C=CCCF | 2.26 ± 0.02 | 3.21 ± 0.03 |  |
| C[C@H]1C[C]N[C@H]1CF | 1.76 ± 0.02 | 3.94 ± 0.03 |  |
| CC(C=C=N)CCF | 1.19 ± 0.02 | 4.08 ± 0.02 |  |
| [C-]#[N+]C(C)(C)CCF | 0.84 ± 0.02 | 4.20 ± 0.03 |  |
| N=C1CC(CCF)C1 | 0.98 ± 0.02 | 4.55 ± 0.03 |  |
| C/C=C\C#N.CCF | 0.91 ± 0.02 | 4.67 ± 0.02 |  |
| [C-]#[N+]C(C)CCCF | 0.89 ± 0.02 | 4.74 ± 0.02 |  |
| CC1(CCF)CC1=N | 1.64 ± 0.02 | 5.01 ± 0.02 |  |


Reactions of CSCC1(S)CO1

| product | reaction energy (eV) | barrier (eV) | kind |
|---|---|---|---|
| CSCC(=S)CO | -0.74 ± 0.02 | 1.48 ± 0.02 |  |
| CSCC(=O)CS | -1.17 ± 0.02 | 2.05 ± 0.02 |  |
| CS/C=C(/S)CO | -0.56 ± 0.02 | 2.36 ± 0.02 |  |
| COC(=S)CSC | -0.86 ± 0.02 | 2.77 ± 0.02 |  |
| CSC1(S)COC1 | 0.05 ± 0.02 | 2.84 ± 0.02 |  |
| CSC.S=C1CO1 | 0.88 ± 0.02 | 3.65 ± 0.02 |  |


Reactions of ClC1(Cl)CCN=N1

| product | reaction energy (eV) | barrier (eV) | kind |
|---|---|---|---|
| Cl.ClC1=NN=CC1 | 0.28 ± 0.02 | 1.96 ± 0.02 | loss of hydrogen chloride |
| Cl.ClC1=CCN=N1 | 0.54 ± 0.02 | 2.45 ± 0.02 | loss of hydrogen chloride |
| ClC1=NN(Cl)CC1 | 0.84 ± 0.02 | 2.59 ± 0.09 | [1,3] shift of a group |
| ClC1(Cl)CC=[NH+][N-]1 | 0.73 ± 0.02 | 2.77 ± 0.02 | [1,2] hydrogen shift |
| C=N/N=C(/Cl)CCl | 0.46 ± 0.02 | 3.77 ± 0.02 |  |